Calculated reactions, lowest barriers found (gas phase, electronic energies; relative to separate molecules; products apart, ions in contact; closed-shell steps only; machine-learned potential)

**CCC(C)(/N=C/[SiH3])C(=O)S**
  CCC(C)(/[NH+]=C/[SiH3])C(=O)[S-]   Ea = 10.5 ± 0.7 kcal/mol; energy change 9.3 ± 0.7 kcal/mol  ([1,4] hydrogen shift)
  CCC(C)(/N=C/[SiH3])C(O)=S   Ea = 33.3 ± 0.7 kcal/mol; energy change 5.1 ± 0.7 kcal/mol  ([1,3] hydrogen shift)
  CC/C(C)=N/C[SiH3].O=C=S   Ea = 41.2 ± 0.7 kcal/mol; energy change -9.4 ± 0.7 kcal/mol
  CC/C(C)=C(\O)S.N#C[SiH3]   Ea = 43.9 ± 0.7 kcal/mol; energy change 7.0 ± 0.7 kcal/mol
  C=C.CC(/N=C/[SiH3])=C(\O)S   Ea = 63.5 ± 0.7 kcal/mol; energy change 38.2 ± 0.7 kcal/mol  (loss of ethylene)
  CC[C@@]1(C)[C@H](S)O[C@H]2[SiH2]N21   Ea = 65.8 ± 0.8 kcal/mol; energy change 13.0 ± 0.7 kcal/mol

* * *

**B1CCCO1.C/N=C1/NC1F**
  C/N=C1\C(F)N1B1CCCO1.[H][H]   Ea = 41.6 ± 0.8 kcal/mol; energy change -20.4 ± 0.8 kcal/mol

* * *

**C1CC2CCC1=NSS2**
  S=NC1=CCC(S)CC1   Ea = 56.3 ± 0.7 kcal/mol; energy change 9.6 ± 2.1 kcal/mol
  C1=C2CCC(C1)SSN2   Ea = 60.8 ± 0.6 kcal/mol; energy change 32.1 ± 0.6 kcal/mol  ([1,3] hydrogen shift)
  S=N[C@]12CC[C@@]1(S)CC2   Ea = 67.6 ± 0.7 kcal/mol; energy change 39.5 ± 2.1 kcal/mol
  [S-]S/[NH+]=C1/CC=CCC1   Ea = 71.1 ± 2.1 kcal/mol; energy change 5.8 ± 0.6 kcal/mol
  S=CCCC1(N=S)CC1   Ea = 72.1 ± 0.6 kcal/mol; energy change 40.8 ± 2.1 kcal/mol

* * *

**CCC#CC(C)(N)O**
  CCC#CC(C)=O.N   Ea = 41.2 ± 0.6 kcal/mol; energy change 6.1 ± 0.6 kcal/mol  (loss of ammonia)
  CCC#CC(C)=N.O   Ea = 52.0 ± 0.6 kcal/mol; energy change 8.2 ± 0.6 kcal/mol  (loss of water)
  C#CCC.CC(N)=O   Ea = 55.2 ± 0.6 kcal/mol; energy change -2.1 ± 0.6 kcal/mol
  C#CCC.CC(=N)O   Ea = 66.5 ± 0.6 kcal/mol; energy change 8.4 ± 0.6 kcal/mol
  CC/C=C1/OC1(C)N   Ea = 74.2 ± 0.6 kcal/mol; energy change 1.6 ± 0.6 kcal/mol

* * *

**NN1C=CC1O.NS[SiH2]O**
  NS[SiH2]O[C@@H]1CN(N)[C@H]1O   Ea = 58.7 ± 0.7 kcal/mol; energy change -21.2 ± 0.7 kcal/mol  (addition)

* * *

**C#C[N+]1([BH-]2OC2C(=O)Cl)CS1**
  C#CN([S+]=C)[BH-]1OC1C(=O)Cl   Ea = 33.3 ± 0.8 kcal/mol; energy change 0.9 ± 0.8 kcal/mol  (ring opening)

* * *

**C#CC1CP1.CSCC1=NON1**
  CSCC1=NON1/C=C/C1CP1   Ea = 61.4 ± 0.9 kcal/mol; energy change -36.6 ± 0.8 kcal/mol  (addition)

* * *

**CC(=O)CB(O)C(=O)P**
  CC1(O)CB(O)C(=P)O1   Ea = 36.1 ± 0.7 kcal/mol; energy change -1.9 ± 0.6 kcal/mol
  CC(=O)CB(O)C(O)=P   Ea = 42.5 ± 0.7 kcal/mol; energy change -4.3 ± 0.6 kcal/mol  ([1,3] hydrogen shift)
  CC1=CB(O)C(O)(P)O1   Ea = 46.2 ± 0.6 kcal/mol; energy change 2.9 ± 0.6 kcal/mol
  CC1CB(O)C(=O)PO1   Ea = 63.6 ± 0.7 kcal/mol; energy change -11.3 ± 0.6 kcal/mol
  C=C(O)CB(O)C(=O)P   Ea = 67.0 ± 0.7 kcal/mol; energy change 11.7 ± 0.6 kcal/mol  ([1,3] hydrogen shift)

* * *

**CCCON(C)CO**
  C/N=C/O.CCCO   Ea = 60.1 ± 0.6 kcal/mol; energy change -26.4 ± 0.6 kcal/mol
  C=NCO.CCCO   Ea = 62.6 ± 0.6 kcal/mol; energy change -12.2 ± 0.6 kcal/mol

* * *

**CN/C=C/C(=O)CSN**
  CN/C=C/C(=O)C=S.N   Ea = 52.2 ± 0.6 kcal/mol; energy change 11.9 ± 0.6 kcal/mol  (loss of ammonia)
  C/N=C/CC(=O)CSN   Ea = 66.4 ± 0.6 kcal/mol; energy change 4.7 ± 0.6 kcal/mol  ([1,3] hydrogen shift)
  CNC=C=C(O)CSN   Ea = 69.3 ± 0.6 kcal/mol; energy change 33.9 ± 0.6 kcal/mol  ([1,3] hydrogen shift)
  CNC1CC(=O)CSN1   Ea = 69.9 ± 0.6 kcal/mol; energy change -2.3 ± 0.6 kcal/mol
  CNC/C=C(\[O-])C[S+]=N   Ea = 78.9 ± 2.1 kcal/mol; energy change 59.8 ± 2.1 kcal/mol  ([1,6] hydrogen shift)
  CNCC1NSCC1=O   Ea = 93.8 ± 0.7 kcal/mol; energy change 4.0 ± 0.6 kcal/mol

* * *

**O=[N+]([O-])CC([O-])(OO)OO**
  O=C(C[N+](=O)[O-])O[O-].OO   Ea = 14.8 ± 0.7 kcal/mol; energy change 2.6 ± 0.7 kcal/mol
  C=[N+]([O-])[O-].O=C(OO)OO   Ea = 21.2 ± 0.7 kcal/mol; energy change 8.5 ± 0.7 kcal/mol  (dissociation)
  O=C(C=[N+]([O-])[O-])OO.OO   Ea = 30.2 ± 0.7 kcal/mol; energy change -3.9 ± 0.7 kcal/mol
  O=C(CO[O-])OO.O=NO   Ea = 56.2 ± 0.7 kcal/mol; energy change 14.3 ± 0.7 kcal/mol

* * *

**C=C(OCC)C(C)C#CCO**
  C=C.C=C(O)C(C)C#CCO   Ea = 70.3 ± 0.4 kcal/mol; energy change 19.9 ± 0.5 kcal/mol  (loss of ethylene)
  C=C=C=C(C)C(=C)OCC.O   Ea = 75.0 ± 0.5 kcal/mol; energy change 13.5 ± 0.5 kcal/mol  (loss of water)
  C=C(OCC)C(C)/C=C1\CO1   Ea = 85.6 ± 0.4 kcal/mol; energy change 6.3 ± 0.4 kcal/mol
  C#CC(C)C(=C)OCC.C=O   Ea = 95.4 ± 0.5 kcal/mol; energy change 19.9 ± 0.4 kcal/mol  (loss of formaldehyde)